Computed reactions, easiest found (gas phase, electronic energies; reactants and products apart; machine-learned potential, ±0.7 kcal/mol)

{
  "reactant": "C=CPC(C)Cl.OC1=NC1",
  "reactions_kcal_mol": [
    {
      "product": "C[C@@H](Cl)/P=C/C[C@]1(O)CN1",
      "barrier": 23.6,
      "reaction_energy": -30.1,
      "type": "addition"
    },
    {
      "product": "CC(Cl)PCCN1CC1=O",
      "barrier": 28.3,
      "reaction_energy": -29.7,
      "type": "addition"
    },
    {
      "product": "C[C@@H](Cl)P[C@H](C)N1CC1=O",
      "barrier": 30.4,
      "reaction_energy": -30.0,
      "type": "addition"
    },
    {
      "product": "C[C@@H](Cl)PCC[C@@]1(O)C=N1",
      "barrier": 34.7,
      "reaction_energy": -23.7,
      "type": "addition"
    },
    {
      "product": "C[C@@H](Cl)P[C@H](C)[C@]1(O)C=N1",
      "barrier": 35.9,
      "reaction_energy": -23.6,
      "type": "addition"
    },
    {
      "product": "CC(Cl)PCCN1C=C1O",
      "barrier": 40.0,
      "reaction_energy": 17.5,
      "type": "addition"
    },
    {
      "product": "C[C@@H](Cl)P[C@H](C)N1C=C1O",
      "barrier": 40.1,
      "reaction_energy": 16.5,
      "type": "addition"
    },
    {
      "product": "C[C@H](Cl)P[C@H](C)[C@@]1(O)C=N1",
      "barrier": 40.8,
      "reaction_energy": -22.5,
      "type": "addition"
    }
  ]
}


{
  "reactant": "CC(O)C(=C=O)CON",
  "reactions_kcal_mol": [
    {
      "product": "CC(O)C1=C([O-])[NH2+]OC1",
      "barrier": 7.9,
      "reaction_energy": 6.9,
      "type": "ring closure (ring of 5)"
    },
    {
      "product": "CC=O.NOCC#CO",
      "barrier": 52.3,
      "reaction_energy": 48.5,
      "type": "loss of acetaldehyde"
    },
    {
      "product": "CC=O.NOCC=C=O",
      "barrier": 63.4,
      "reaction_energy": 16.3,
      "type": "loss of acetaldehyde"
    },
    {
      "product": "C[C@@H]1OC(=O)[C@H]1CON",
      "barrier": 66.7,
      "reaction_energy": -16.5
    }
  ]
}